Reactions found by calculation (electronic energies, gas phase; reactants and products apart; closed-shell steps only; machine-learned potential)

reactant: CSc1n[c:1](Br)[cH:2]o1
product: CSC1=N[CH:1](Br)[C:2]O1
bonds: broken C2–H3; formed C1–H3
barrier: 290 ± 2 kJ/mol
reaction energy: 220 ± 2 kJ/mol

reactant: Brc1n[c:2](S[CH3:1])o[cH:3]1
product: BrC1=N[C:2]2(O[CH2:3]1)S[CH2:1]2
bonds: broken C1–H4; formed C1–C2, C3–H4
barrier: 337 ± 2 kJ/mol
reaction energy: 64 ± 2 kJ/mol

reactant: CSc1n[c:1]([Br:2])[cH:3][o:4]1
product: CS/C(=N/[C:1]#[C:3][Br:2])[OH:4]
bonds: broken C1–Br2, C3–O4, C3–H5; formed Br2–C3, O4–H5
barrier: 381 ± 2 kJ/mol
reaction energy: 158 ± 2 kJ/mol

reactant: CC(C)[C:2](C)([S:1]C)[OH:3]
product: CC(C)[C:2](C)=[O:3].C[SH:1]
bonds: broken S1–C2, O3–H4; formed S1–H4
barrier: 192 ± 2 kJ/mol
reaction energy: 44 ± 2 kJ/mol

reactant: CC(C)[C:2](O)([S:1]C)[CH3:3]
product: CC(C)[C:2](O)=[CH2:3].C[SH:1]
bonds: broken S1–C2, C3–H4; formed S1–H4
barrier: 246 ± 2 kJ/mol
reaction energy: 91 ± 2 kJ/mol

reactant: CS[C:1](C(C)C)([CH3:2])[OH:3]
product: CS[C:1](C(C)C)=[CH2:2].[OH2:3]
bonds: broken C1–O3, C2–H4; formed O3–H4
barrier: 274 ± 2 kJ/mol
reaction energy: 72 ± 2 kJ/mol

reactant: CS[C:1](C)([OH:2])[CH:3](C)C
product: CS[C:1](C)=[C:3](C)C.[OH2:2]
bonds: broken C1–O2, C3–H4; formed O2–H4
barrier: 285 ± 2 kJ/mol
reaction energy: 61 ± 2 kJ/mol

reactant: CS[C:1](C(C)C)([CH3:2])[OH:3]
product: CS[C:1](C(C)C)=[O:3].[CH4:2]
bonds: broken C1–C2, O3–H4; formed C2–H4
barrier: 350 ± 2 kJ/mol
reaction energy: -1 ± 2 kJ/mol

reactant: CS[C:1](C)([OH:2])[CH:3](C)C
product: CS[C:1](C)=[O:2].C[CH2:3]C
bonds: broken C1–C3, O2–H4; formed C3–H4
barrier: 361 ± 2 kJ/mol
reaction energy: 14 ± 2 kJ/mol

reactant: CC[C@@H](C)[C@@H](OC[CH:2]=[CH2:1])[CH:3]=O
product: CC[C@@H](C)[C@H]1OC[C@@H:2]([CH3:1])[C:3]1=O
bonds: broken C3–H4; formed C1–H4, C2–C3
barrier: 214 ± 2 kJ/mol
reaction energy: -112 ± 2 kJ/mol

reactant: C=CC[O:1][C@@H:2](C=O)[C@H:3](C)CC
product: C=CC[OH:1].CC/[C:3](C)=[CH:2]/C=O
bonds: broken O1–C2, C3–H4; formed O1–H4
barrier: 299 ± 2 kJ/mol
reaction energy: 43 ± 2 kJ/mol

reactant: N=[C:1]1[CH2:2][S:3][CH2:4]1
product: N=[C:1]=[CH2:4].[CH2:2]=[S:3]
bonds: broken C1–C2, S3–C4
barrier: 255 ± 2 kJ/mol
reaction energy: 153 ± 1 kJ/mol

reactant: N=C1[CH2:1][S:2][CH2:3]1
product: N=C([CH3:1])[CH:3]=[S:2]
bonds: broken C1–S2, C3–H4; formed C1–H4
barrier: 306 ± 8 kJ/mol
reaction energy: -10 ± 2 kJ/mol

reactant: C1[C:2](=[NH:1])[CH2:4][S:3]1
product: C1[C:2]2([NH:1][CH2:4]2)[S:3]1
bonds: broken S3–C4; formed N1–C4, C2–S3
barrier: 308 ± 2 kJ/mol
reaction energy: 105 ± 1 kJ/mol

reactant: C1S[CH2:2]C1=[NH:1]
product: C1S[CH:2]=C1[NH2:1]
bonds: broken C2–H3; formed N1–H3
barrier: 323 ± 2 kJ/mol
reaction energy: 21 ± 2 kJ/mol

reactant: C1(=[NH:1])[CH2:2][S:3][CH2:4]1
product: C([NH2:1])(=[CH2:2])[CH:4]=[S:3]
bonds: broken C2–S3, C4–H5; formed N1–H5
barrier: 329 ± 9 kJ/mol
reaction energy: -16 ± 1 kJ/mol

reactant: C1S[CH2:3][C:2]1=[NH:1]
product: C(S[CH3:3])[C:2]#[N:1]
bonds: broken N1–H4, C2–C3; formed C3–H4
barrier: 357 ± 2 kJ/mol
reaction energy: -56 ± 1 kJ/mol

reactant: C#CC(=[CH2:1])[CH:2]1C[S:3]1
product: C#CC1=[CH:2]C[S:3][CH2:1]1
bonds: broken C2–S3; formed C1–S3
barrier: 199 ± 9 kJ/mol
reaction energy: -72 ± 2 kJ/mol

reactant: C#CC(=C)[CH:1]1[CH2:2][S:3]1
product: C#CC(=C)[CH2:1][CH:2]=[S:3]
bonds: broken C1–S3, C2–H4; formed C1–H4
barrier: 219 ± 2 kJ/mol
reaction energy: 9 ± 2 kJ/mol

reactant: C#CC(=[CH2:1])[CH:2]1[CH2:3][S:4]1
product: C#C/C([CH3:1])=[CH:2]/[CH:3]=[S:4]
bonds: broken C2–S4, C3–H5; formed C1–H5
barrier: 244 ± 9 kJ/mol
reaction energy: -20 ± 2 kJ/mol

reactant: C#CC(=C)[CH:1]1[CH2:2][S:3]1
product: C#CC(=C)[C:1](=[CH2:2])[SH:3]
bonds: broken C1–H4, C2–S3; formed S3–H4
barrier: 253 ± 9 kJ/mol
reaction energy: 0 ± 2 kJ/mol

reactant: CC(CN)(NSN)[C:2](C)([CH3:1])[Br:3]
product: CC(CN)(NSN)[C:2](C)=[CH2:1].[BrH:3]
bonds: broken C1–H4, C2–Br3; formed Br3–H4
barrier: 209 ± 3 kJ/mol
reaction energy: 95 ± 3 kJ/mol

reactant: CC(C)(Br)C(C)(CN)[NH:1][S:2][NH2:3]
product: CC(C)(Br)C(C)(CN)[NH2:1].[S:2]=[NH:3]
bonds: broken N1–S2, N3–H4; formed N1–H4
barrier: 221 ± 3 kJ/mol
reaction energy: 143 ± 3 kJ/mol

reactant: CC(C)(Br)C(C)(CN)[NH:1][S:2][NH2:3]
product: CC(C)(Br)C(C)(CN)[N:1]=[S:2].[NH3:3]
bonds: broken N1–H4, S2–N3; formed N3–H4
barrier: 224 ± 3 kJ/mol
reaction energy: 120 ± 9 kJ/mol

reactant: C[C:1](C)(Br)[C:2](C)(CN)[NH:3]SN
product: C/[C:2](CN)=[N:3]\SN.C[CH:1](C)Br
bonds: broken C1–C2, N3–H4; formed C1–H4
barrier: 409 ± 3 kJ/mol
reaction energy: 50 ± 3 kJ/mol

reactant: CC(C)(Br)[C:1](C)(NSN)[CH2:2][NH2:3]
product: CC(C)(Br)[CH:1](C)NSN.[CH2:2]=[NH:3]
bonds: broken C1–C2, N3–H4; formed C1–H4
barrier: 429 ± 3 kJ/mol
reaction energy: 91 ± 3 kJ/mol

reactant: O=[C:1]1[O:2][CH2:3]C2=N[CH:4]21
product: N1=[CH:4]C1=[CH2:3].O=[C:1]=[O:2]
bonds: broken C1–C4, O2–C3
barrier: 175 ± 2 kJ/mol
reaction energy: -72 ± 2 kJ/mol

reactant: O=C1O[CH2:1][C:2]2=N[CH:3]12
product: O=C1O[CH2:1][CH:3]1[N+]#[C-:2]
bonds: broken C1–C2, C2–C3; formed C1–C3
barrier: 190 ± 2 kJ/mol
reaction energy: -109 ± 2 kJ/mol

reactant: C=N[C:3](F)=[CH2:4].PCC(=[O:1])[OH:2]
product: C=N[C:3](F)([O:1]C(CP)=[O:2])[CH3:4]
bonds: broken O2–H5; formed O1–C3, H5–C4
barrier: 116 ± 3 kJ/mol
reaction energy: -76 ± 3 kJ/mol

reactant: C=N[C:3](F)=[CH2:4].OC(=[O:1])[CH2:2]P
product: C=N[CH:3](F)[CH2:4][O:1]/C(O)=[CH:2]\P
bonds: broken C2–H5; formed O1–C4, H5–C3
barrier: 235 ± 3 kJ/mol
reaction energy: 53 ± 3 kJ/mol